Calculated start, saddle point and product (electronic energies, gas phase; ±0.6 kcal/mol)

C[C@]1(O)C[C@@]1(C)F → C=C(C)C(C)=O.F (loss of hydrogen fluoride)

16
reactant, positions in Å
C -1.16 -0.55 -1.21
C 0.06 -0.75 -0.37
O 0.97 -1.61 -1.00
C -0.05 -0.81 1.14
C 0.64 0.34 0.47
C 0.15 1.75 0.51
F 2.02 0.30 0.53
H -1.60 -1.52 -1.44
H -0.90 -0.07 -2.15
H -1.91 0.05 -0.70
H 1.85 -1.34 -0.74
H -1.00 -0.63 1.61
H 0.60 -1.53 1.63
H -0.94 1.78 0.45
H 0.55 2.32 -0.32
H 0.45 2.22 1.45

16
transition state, 36.6 kcal/mol above the reactant
C -1.02 -0.52 -1.56
C 0.14 -0.61 -0.64
O 1.06 -1.48 -0.91
C 0.00 -0.72 1.53
C 0.37 0.18 0.54
C -0.07 1.61 0.61
F 2.12 0.31 0.36
H -1.37 -1.52 -1.80
H -0.70 -0.05 -2.48
H -1.83 0.06 -1.12
H 1.84 -1.09 -0.41
H -0.53 -0.37 2.40
H 0.24 -1.77 1.44
H -1.15 1.70 0.48
H 0.43 2.20 -0.16
H 0.20 2.01 1.58

16
product, -19.3 kcal/mol relative to the reactant
C -0.98 -0.28 -1.75
C 0.02 -0.54 -0.66
O 0.84 -1.45 -0.80
C 0.67 -0.06 1.64
C -0.02 0.32 0.56
C -0.86 1.57 0.53
F 2.89 -2.30 0.57
H -0.88 -1.03 -2.52
H -0.81 0.71 -2.18
H -1.99 -0.28 -1.34
H 2.17 -2.00 0.05
H 0.64 0.54 2.54
H 1.26 -0.96 1.66
H -1.91 1.34 0.36
H -0.54 2.24 -0.27
H -0.77 2.10 1.47

Changing bonds at start, saddle and product (Å; atoms numbered as listed): C2–C4 1.52, 2.17, 2.44; O3–H11 0.96, 1.00, 1.67; C5–F7 1.39, 1.77, 3.92; F7–H11 2.08, 1.63, 0.94


CSC1=CNS1 → CSC(=S)C=N (ring opening)

11
reactant, positions in Å
C 0.15 -1.25 -1.74
S 1.33 -0.94 -0.40
C 0.51 0.32 0.45
C -0.31 0.38 1.52
N -0.74 1.73 1.47
S 0.33 2.06 0.12
H -0.01 -0.34 -2.32
H 0.59 -2.01 -2.37
H -0.79 -1.61 -1.34
H -0.65 -0.34 2.24
H -0.54 2.30 2.29

11
transition state, 23.1 kcal/mol above the reactant
C 0.05 -1.54 -1.28
S 1.49 -0.58 -0.75
C 0.74 0.64 0.19
C -0.37 0.67 1.01
N -0.73 1.98 1.13
S 1.25 2.28 0.19
H -0.62 -0.91 -1.86
H 0.43 -2.35 -1.91
H -0.46 -1.97 -0.42
H -0.85 -0.13 1.55
H -1.06 2.21 2.07

11
product, -19.9 kcal/mol relative to the reactant
C -0.26 -1.25 -1.22
S 1.21 -0.20 -1.19
C 1.14 0.77 0.24
C -0.07 0.89 1.09
N -1.25 0.75 0.62
S 2.45 1.66 0.66
H -1.15 -0.68 -1.45
H -0.05 -1.97 -2.01
H -0.37 -1.77 -0.28
H 0.16 1.18 2.11
H -1.93 0.95 1.35

Changing bonds at start, saddle and product (Å; atoms numbered as listed): N5–S6 1.75, 2.21, 3.81


CC(CF)OS(C)(=O)=O → C=CCF.CS(=O)(=O)O

18
reactant, positions in Å
C -0.95 -0.53 -1.76
C -0.38 0.65 -1.01
O 0.74 0.26 -0.16
S 0.51 -0.48 1.22
C 2.15 -1.07 1.43
O -0.38 -1.58 1.03
O 0.22 0.47 2.23
C -1.43 1.42 -0.25
F -0.92 2.61 0.21
H -0.15 -1.09 -2.23
H -1.63 -0.16 -2.53
H -1.50 -1.20 -1.10
H 0.11 1.34 -1.70
H 2.17 -1.57 2.39
H 2.82 -0.21 1.43
H 2.39 -1.76 0.63
H -2.25 1.65 -0.93
H -1.82 0.86 0.60

18
transition state, 41.6 kcal/mol above the reactant
C -0.94 -0.69 -1.53
C -0.45 0.61 -1.35
O 0.48 0.72 0.54
S 0.42 -0.40 1.49
C 2.05 -1.08 1.55
O -0.43 -1.48 0.92
O 0.07 -0.04 2.82
C -1.36 1.73 -1.01
F -0.68 2.90 -0.83
H -0.39 -1.33 -2.20
H -2.02 -0.80 -1.56
H -0.68 -1.14 -0.38
H 0.53 0.89 -1.70
H 2.03 -1.93 2.22
H 2.71 -0.31 1.93
H 2.35 -1.38 0.55
H -2.06 1.86 -1.85
H -1.93 1.49 -0.11

18
product, 10.3 kcal/mol relative to the reactant
C -0.92 -0.62 -2.10
C -0.38 0.56 -1.80
O 0.45 0.93 1.29
S 0.32 -0.33 1.94
C 1.88 -1.13 1.95
O -0.52 -1.28 0.99
O -0.25 -0.44 3.23
C -1.19 1.76 -1.43
F -0.90 2.79 -2.32
H -0.31 -1.47 -2.37
H -1.99 -0.76 -2.11
H -0.55 -0.89 0.09
H 0.69 0.70 -1.82
H 1.75 -2.14 2.32
H 2.52 -0.56 2.61
H 2.28 -1.14 0.94
H -2.26 1.54 -1.49
H -0.93 2.10 -0.43

Changing bonds at start, saddle and product (Å; atoms numbered as listed): C1–H12 1.09, 1.26, 2.24; C2–O3 1.46, 2.12, 3.22; O6–H12 2.43, 1.37, 0.97